Lowest calculated barriers found (gas phase, no zero-point energy; reactants and products apart; ±2 kJ/mol)

Reactions of CBC.CSCS

| product | reaction energy (kJ/mol) | barrier (kJ/mol) |
|---|---|---|
| CSC(S)B(C)C.[H][H] | -11 | 120 |
| C.CSC1[SH+][BH-]1C | -37 | 157 |